Lowest calculated barriers found (gas phase, no zero-point energy; products apart; closed-shell steps only; machine-learned potential, ±0.8 kcal/mol)

**CC#CCC(=O)N(C)CCO**

| product | barrier (kcal/mol) | reaction energy (kcal/mol) | kind |
|---|---|---|---|
| CC#CCC1(O)OCCN1C | 45 | 5 |  |
| Cc1ccc(N(C)CCO)o1 | 71 | -13 |  |
| CC1=C=CC(N(C)CCO)O1 | 81 | 54 |  |
| C=CO.CC#CCC(=O)NC | 85 | 12 |  |
| C=O.CC#CCC(=O)N(C)C | 104 | 20 | loss of formaldehyde |

**CCCN(C)C(=O)COC(C)=O**

| product | barrier (kcal/mol) | reaction energy (kcal/mol) | kind |
|---|---|---|---|
| C=C1OCC(O)(N(C)CCC)O1 | 54 | 36 |  |
| CCCN(C)C1=COC(C)(O)O1 | 55 | 32 |  |
| CNCCCC(=O)COC(C)=O | 88 | 15 |  |
| CCCN(C)C(=O)C=O.C[C]O | 104 | 84 |  |

**CN(C)C(=O)CS**

| product | barrier (kcal/mol) | reaction energy (kcal/mol) | kind |
|---|---|---|---|
| CN(C)/C(O)=C\S | 59 | 25 | [1,3] hydrogen shift |
| C[NH+](C)/C([O-])=C\S | 69 | 30 | [1,3] hydrogen shift |
| C/N=C(\CS)OC | 72 | 18 | [1,3] shift of a group |
| C=NC.O=CCS | 92 | 37 |  |